Calculated reaction path (gas phase, no zero-point energy; ±3 kJ/mol)

CCC1(O)C=C1N=C=C=O → CC/C(O)=C\C#[N+]C#C[O-] (ring opening)

17
reactant, positions in Å
C 0.444 0.770 -2.530
C -0.416 0.426 -1.321
C 0.303 -0.478 -0.352
O 0.529 -1.720 -0.969
C 1.250 0.018 0.682
C 0.082 -0.388 1.124
N -0.694 -0.842 2.151
C -1.103 -0.024 3.032
C -1.868 -0.210 4.157
O -2.410 0.160 5.116
H 0.712 -0.128 -3.081
H 1.364 1.264 -2.218
H -0.087 1.441 -3.203
H -1.332 -0.075 -1.642
H -0.704 1.331 -0.789
H 1.015 -2.277 -0.358
H 2.276 0.236 0.927

17
transition state, 29 kJ/mol above the reactant
C 0.368 0.764 -2.540
C -0.332 0.396 -1.232
C 0.541 -0.488 -0.397
O 0.634 -1.735 -0.927
C 1.413 -0.060 0.655
C 0.272 -0.144 1.338
N -0.588 -0.448 2.206
C -1.270 0.218 3.085
C -2.199 -0.147 3.956
O -2.992 -0.091 4.814
H 0.603 -0.128 -3.118
H 1.293 1.303 -2.343
H -0.275 1.403 -3.142
H -1.265 -0.130 -1.440
H -0.566 1.292 -0.662
H 1.275 -2.247 -0.424
H 2.449 -0.253 0.896

17
product, -166 kJ/mol relative to the reactant
C 0.004 0.658 -2.358
C -0.506 -0.311 -1.292
C 0.612 -1.042 -0.635
O 1.256 -1.866 -1.485
C 0.986 -0.908 0.658
C 0.305 -0.057 1.546
N -0.227 0.592 2.358
C -0.733 1.443 3.205
C -1.717 1.382 4.032
O -2.567 1.516 4.832
H 0.579 0.131 -3.115
H 0.639 1.421 -1.910
H -0.833 1.154 -2.846
H -1.164 -1.051 -1.750
H -1.078 0.221 -0.534
H 1.977 -2.312 -1.031
H 1.828 -1.468 1.049

Bond lengths, start to saddle to product (Å; atoms in order): C3-C6 1.50, 1.79, 2.41


CCC(C#CCCN)OC → C=O.CCC=C=CCCN (loss of formaldehyde)

25
reactant, positions in Å
C 1.420 -0.052 -2.968
C 1.764 -1.135 -1.959
C 0.718 -1.293 -0.863
C 0.556 -0.071 -0.058
C 0.362 0.913 0.614
C 0.102 2.078 1.455
C -0.492 1.704 2.811
N -1.788 1.057 2.638
O -0.498 -1.669 -1.482
C -1.491 -2.027 -0.542
H 1.297 0.913 -2.476
H 2.210 0.043 -3.711
H 0.491 -0.290 -3.480
H 1.857 -2.100 -2.457
H 2.719 -0.920 -1.476
H 1.036 -2.098 -0.187
H 1.027 2.634 1.609
H -0.585 2.752 0.934
H -0.531 2.610 3.427
H 0.175 0.999 3.305
H -2.134 0.713 3.523
H -2.469 1.724 2.298
H -2.382 -2.283 -1.108
H -1.709 -1.203 0.140
H -1.174 -2.898 0.042

25
transition state, 198 kJ/mol above the reactant
C 1.539 0.129 -2.793
C 2.108 -1.017 -1.976
C 1.506 -1.132 -0.602
C 1.155 -0.023 0.131
C 0.102 0.549 0.537
C -0.442 1.663 1.352
C -0.989 1.195 2.696
N -2.138 0.315 2.501
O -0.150 -1.874 -1.056
C -1.233 -1.300 -0.639
H 1.725 1.085 -2.307
H 1.990 0.155 -3.784
H 0.463 0.010 -2.909
H 1.941 -1.968 -2.479
H 3.189 -0.904 -1.860
H 1.848 -1.987 -0.030
H 0.353 2.389 1.514
H -1.236 2.171 0.799
H -1.214 2.077 3.306
H -0.215 0.628 3.212
H -2.398 -0.127 3.371
H -2.942 0.850 2.196
H -1.839 -0.776 -1.385
H -0.851 -0.223 0.062
H -1.789 -1.783 0.169

25
product, 29 kJ/mol relative to the reactant
C 1.368 0.232 -2.572
C 2.138 -0.793 -1.760
C 1.647 -0.945 -0.345
C 0.601 -0.334 0.156
C -0.448 0.279 0.644
C -0.394 1.606 1.349
C -1.034 1.545 2.731
N -2.459 1.234 2.613
O -0.151 -3.148 -2.384
C -0.754 -2.667 -1.456
H 1.414 1.216 -2.104
H 1.778 0.311 -3.578
H 0.319 -0.046 -2.658
H 2.081 -1.770 -2.246
H 3.198 -0.529 -1.728
H 2.197 -1.628 0.296
H 0.641 1.936 1.435
H -0.926 2.356 0.754
H -0.837 2.485 3.257
H -0.564 0.747 3.306
H -2.858 1.048 3.522
H -2.956 2.031 2.236
H -1.370 -1.763 -1.572
H -1.424 -0.190 0.578
H -0.723 -3.111 -0.449

Changing bonds at start, saddle and product (Å; atoms numbered as listed): C3-O9 1.42, 1.87, 3.50; C10-H24 1.09, 1.34, 3.27; C5-H24 3.00, 1.31, 1.09


C#CSC1CC=C(C)O1 → C=C=S.Cc1ccco1

17
reactant, positions in Å
C -1.458 2.642 -0.358
C -1.482 1.905 0.601
S -1.582 0.916 1.959
C -0.253 -0.277 1.594
C 1.105 0.357 1.239
C 1.278 -0.086 -0.184
C 0.276 -0.894 -0.520
C -0.059 -1.588 -1.784
O -0.621 -1.120 0.504
H -1.437 3.284 -1.202
H -0.226 -0.883 2.498
H 1.074 1.441 1.345
H 1.889 -0.021 1.897
H 2.077 0.218 -0.838
H -1.029 -1.252 -2.147
H 0.696 -1.379 -2.536
H -0.117 -2.663 -1.624

17
transition state, 129 kJ/mol above the reactant
C -0.502 2.832 0.541
C -1.473 2.216 1.039
S -2.178 0.918 1.674
C -0.075 -0.368 1.422
C 0.906 0.482 0.827
C 1.082 -0.104 -0.512
C 0.217 -1.121 -0.632
C -0.163 -2.018 -1.745
O -0.450 -1.341 0.560
H -0.063 3.709 0.119
H -0.190 -0.605 2.464
H 0.346 1.647 0.639
H 1.740 0.811 1.434
H 1.712 0.279 -1.296
H -1.204 -1.862 -2.024
H 0.466 -1.815 -2.610
H -0.043 -3.060 -1.457

17
product, -49 kJ/mol relative to the reactant
C -1.353 2.019 0.086
C -2.325 1.364 0.671
S -3.484 0.592 1.366
C 0.651 -0.406 1.686
C 1.780 0.128 1.166
C 1.734 -0.147 -0.241
C 0.583 -0.833 -0.464
C -0.055 -1.401 -1.675
O -0.091 -0.999 0.710
H -1.506 3.041 -0.227
H 0.237 -0.446 2.676
H -0.392 1.545 -0.070
H 2.543 0.656 1.708
H 2.460 0.123 -0.987
H -1.051 -0.984 -1.819
H 0.549 -1.170 -2.548
H -0.151 -2.483 -1.594

Bond lengths, start to saddle to product (Å; atoms in order): S3-C4 1.82, 2.48, 4.27; C5-H12 1.09, 1.31, 2.87; C1-H12 3.28, 1.46, 1.08